Computed reactions and their energies (gas phase, no zero-point energy; reactants and products apart; closed-shell steps only; from a machine-learned potential)

Start: COC(=O)/C=C/C1CO1.CP(C)C
→ CO/C(O)=C/[C@@H](CP(C)C)[C@H]1CO1: energy change 4.7 ± 0.9 kcal/mol  (addition)


Start: C=CC(=O)OC.CP(C)C
→ C=CC(=O)CP(C)C.CO: energy change 13.1 ± 0.7 kcal/mol
→ COC(=O)CCCP(C)C: energy change -22.4 ± 0.7 kcal/mol  (addition)
→ C=CC(OC)(OC)P(C)C: energy change 24.8 ± 0.7 kcal/mol
→ C.C=C(C(=O)OC)P(C)C: energy change -2.8 ± 0.7 kcal/mol
→ C.COC(=O)/C=C\P(C)C: energy change -1.1 ± 0.7 kcal/mol


Start: COC(=O)/C=C\CCO.CP(C)C
→ CO/C(O)=C\C(CCO)CP(C)C: energy change 9.2 ± 0.9 kcal/mol  (addition)


Start: COC(=O)/C=C/OC(F)(F)F.CP(C)C
→ COC(O)(/C=C/OC(F)(F)F)CP(C)C: energy change 6.4 ± 1.1 kcal/mol  (addition)
→ CO/C(O)=C\C(CP(C)C)OC(F)(F)F: energy change 3.1 ± 1.1 kcal/mol  (addition)


Start: CC#C/C=C/C(=O)OC.CP(C)C
→ CC#CC(/C=C(\O)OC)CP(C)C: energy change 8.9 ± 0.9 kcal/mol  (addition)


Start: C=CO.COC(=O)/C=C/C=O
→ COC(=O)[C@@H]1C=CO[C@@H](O)C1: energy change -33.0 ± 0.4 kcal/mol  ([4+2] cycloaddition)
→ COC(=O)CC(C=O)CC=O: energy change -31.4 ± 0.4 kcal/mol  (addition)
→ COC(=O)C(CC=O)CC=O: energy change -30.9 ± 0.4 kcal/mol  (addition)
→ COC(O)(/C=C/C=O)CC=O: energy change -6.3 ± 0.4 kcal/mol  (addition)
→ C=COC(/C=C\O)C(=O)OC: energy change -7.0 ± 0.4 kcal/mol  (addition)
→ COC(=O)C(/C=C\O)/C=C\O: energy change -14.7 ± 0.4 kcal/mol  (addition)
→ COC(=O)[C@@H](C=C=O)[C@H](C)O: energy change -22.3 ± 0.4 kcal/mol  (addition)
→ COC(=O)[C@@H](C=C=O)[C@@H](C)O: energy change -24.4 ± 0.4 kcal/mol  (addition)
→ C=COC(CC=O)C(=O)OC: energy change -10.7 ± 0.4 kcal/mol  (addition)